[1,3] shift of a group, calculated reaction energy (electronic energies, gas phase; closed-shell steps only; ±0.6 kcal/mol)

(reaction energy; kcal/mol)
Cc1noccn(F)o1 | CC1=NOC(/C=N/F)O1 | -53.7
CC1=CSCC1(C)Cl | CC1=C(C)C(Cl)SC1 | +1.3
COC1=NCC1N=O | COC1=NCON=C1 | -32.5
NCC(=O)N=C=C(N)Cl | N#CC(N)(Cl)C(=O)CN | -22.9
C=NC1CSC=C(Cl)O1 | C=N[C@H]1CS[C@H]1C(=O)Cl | -3.5
CC(Cl)=C=CCl | C#CC(C)(Cl)Cl | +4.7